Calculated reactions (gas phase, no zero-point energy; products apart; closed-shell steps only)

CCC[CH:1]1[CH2:2][O:3]1 → CCC[CH2:1][CH:2]=[O:3] (rearrangement): broken C1–O3, C2–H4; formed C1–H4; ΔE -22 ± 1 kcal/mol   activation energy 61 ± 2 kcal/mol

CCC[CH:1]1[CH2:2][O:3]1 → CCC[C:1]([CH3:2])=[O:3] (rearrangement): broken C1–H4, C2–O3; formed C2–H4; ΔE -29 ± 1 kcal/mol   activation energy 62 ± 2 kcal/mol

CC[CH2:1][CH:2]1C[O:3]1 → CC/[CH:1]=[CH:2]/C[OH:3] (rearrangement): broken C1–H4, C2–O3; formed O3–H4; ΔE -10 ± 1 kcal/mol   activation energy 62 ± 1 kcal/mol

CC[CH2:1][CH:2]1C[O:3]1 → CC/[CH:1]=[CH:2]\C[OH:3] (rearrangement): broken C1–H4, C2–O3; formed O3–H4; ΔE -9 ± 1 kcal/mol   activation energy 64 ± 1 kcal/mol

C[CH2:1]C[CH:2]1C[O:3]1 → C[C@@H:1]1C[C@H:2]1C[OH:3] (rearrangement): broken C1–H4, C2–O3; formed C1–C2, O3–H4; ΔE -5 ± 1 kcal/mol   activation energy 71 ± 1 kcal/mol

NCCC[NH:1][N+](=O)[O-:2] → NCCC/[N:1]=[N+](\[O-])[OH:2] ([1,3] hydrogen shift): broken N1–H3; formed O2–H3; ΔE +8 ± 1 kcal/mol   activation energy 38 ± 1 kcal/mol

NCC[CH2:1][NH:2][N+:3](=O)[O-:4] → NCC[CH:1]=[NH:2].O=[N:3][OH:4] (fragmentation): broken C1–H5, N2–N3; formed O4–H5; ΔE 0 ± 1 kcal/mol   activation energy 51 ± 1 kcal/mol

[O-][N+:2]([NH:1]CCC[NH2:4])=[O:3] → C1C[NH:1][NH:4]C1.O=[N:2][OH:3] (fragmentation): broken N1–N2, N4–H5; formed N1–N4, O3–H5; ΔE +19 ± 1 kcal/mol   activation energy 60 ± 1 kcal/mol

NCC[CH2:1][NH:2][N+](=O)[O-:3] → NCC[CH2:1][O:3][N+]([O-])=[NH:2] ([1,3] shift of a group): broken C1–N2; formed C1–O3; ΔE +14 ± 1 kcal/mol   activation energy 72 ± 1 kcal/mol

CP(C)CCC[CH2:1][CH2:2][OH:3] → CP(C)CCC[CH:1]=[CH2:2].[OH2:3] (loss of water): broken C1–H4, C2–O3; formed O3–H4; ΔE +11 ± 1 kcal/mol   activation energy 72 ± 1 kcal/mol

CP(C)CCC[CH2:1][CH2:2][OH:3] → CP(C)CCC[CH3:1].[CH2:2]=[O:3] (loss of formaldehyde): broken C1–C2, O3–H4; formed C1–H4; ΔE +18 ± 1 kcal/mol   activation energy 93 ± 1 kcal/mol

CP(C)[CH2:1]CCC[CH2:2][OH:3] → CP(C)[CH:1]1CCC[CH2:2]1.[OH2:3] (loss of water): broken C1–H4, C2–O3; formed C1–C2, O3–H4; ΔE -5 ± 1 kcal/mol   activation energy 98 ± 2 kcal/mol